Calculated reactions (electronic energies, gas phase; relative to the pair in contact; machine-learned potential)

reaction, barrier (kcal/mol)
ClC/C=C/c1ccc(Cl)cc1.[Cl-]>>C=CC(Cl)c1ccc(Cl)cc1.[Cl-]  27.2 ± 0.8
ClC/C=C/c1ccc(Cl)cc1.[Cl-]>>C=C=Cc1ccc(Cl)cc1.Cl.[Cl-]  39.7 ± 0.8
C#CC/C=C\CCl.[Cl-]>>C#CCC(Cl)C=C.[Cl-]  22.5 ± 0.6
C#CC/C=C\CCl.[Cl-]>>C#CCC=C=C.Cl.[Cl-]  36.3 ± 0.6
C#CC/C=C\CCl.[Cl-]>>C=CC(Cl)CCl.[C-]#C  70.9 ± 0.6
C#CC/C=C\CCl.[Cl-]>>Cl[CH-][C@@H]1CC=C[C@H]1Cl  78.8 ± 2.1